Isomers, calculated energies in eV (electronic energies, gas phase; best shapes found; machine-learned potential, ±0.03 eV)

isomer,energy
C=C(C)/C(C)=C/OC(=O)S,0.00
C[C@@H]1C[C@H]2OC(=S)O[C@@]12C,0.07
CC1=C(C)C(OC(=O)S)C1,0.20
CC1=CCC1(C)OC(=O)S,0.28